Easiest reactions found, calculated (electronic energies, gas phase; products apart)

CON/C=C/OCl
* CONC(Cl)C=O, barrier 0.30 ± 0.09 eV, reaction energy -2.25 ± 0.02 eV  ([1,3] shift of a group)
* C=O.N=CCOCl, barrier 1.26 ± 0.02 eV, reaction energy -1.08 ± 0.02 eV  (loss of formaldehyde)

---

N/C=N\C(O)CO
* N=C/N=C/CO.O, barrier 1.55 ± 0.02 eV, reaction energy 1.02 ± 0.02 eV  (loss of water)
* N=C/N=C\CO.O, barrier 1.64 ± 0.02 eV, reaction energy 0.98 ± 0.02 eV  (loss of water)
* N[C@H]1N[C@@H](O)CO1, barrier 2.14 ± 0.02 eV, reaction energy 0.03 ± 0.02 eV
* N.OC1COC=N1, barrier 2.53 ± 0.02 eV, reaction energy 0.37 ± 0.02 eV  (loss of ammonia)
* C=O.NC/N=C\O, barrier 2.90 ± 0.02 eV, reaction energy 1.10 ± 0.02 eV  (loss of formaldehyde)

---

NC1N=NC(=O)CN1
* N#N.NC1NCC1=O, barrier 1.41 ± 0.03 eV, reaction energy -1.47 ± 0.03 eV  (loss of nitrogen)
* N=CNCC(=O)N=N, barrier 2.15 ± 0.02 eV, reaction energy 0.06 ± 0.02 eV
* C=NC(N)NN=C=O, barrier 2.28 ± 0.03 eV, reaction energy 0.10 ± 0.03 eV
* [O-][C@]12C[NH2+][C@H](N=N1)N2, barrier 2.53 ± 0.03 eV, reaction energy 1.51 ± 0.03 eV
* O[C@]12CN[C@H](N=N1)N2, barrier 2.69 ± 0.03 eV, reaction energy -0.15 ± 0.03 eV
* N[C@H]1N=N[C@]2(O)CN12, barrier 2.72 ± 0.02 eV, reaction energy 0.54 ± 0.02 eV
* NC1=NN=C(O)CN1, barrier 2.83 ± 0.03 eV, reaction energy -1.01 ± 0.02 eV  ([1,5] hydrogen shift)
* N=C/N=N\C(=O)CN, barrier 3.06 ± 0.03 eV, reaction energy 0.58 ± 0.02 eV

---

CCC(Br)(C#CCl)N=O
* CCC(Br)=C=C(Cl)N=O, barrier 1.02 ± 0.03 eV, reaction energy -0.39 ± 0.03 eV  ([1,3] shift of a group)
* C=C.O/N=C(\Br)C#CCl, barrier 2.06 ± 0.03 eV, reaction energy 0.50 ± 0.03 eV  (loss of ethylene)
* CCC(=C=C(Cl)Br)N=O, barrier 2.13 ± 0.09 eV, reaction energy -0.22 ± 0.03 eV  ([1,3] shift of a group)